Loss of methanethiol: 5 computed examples (gas phase, electronic energies; products apart; closed-shell steps only; from a machine-learned potential, ±3 kJ/mol)

(reaction energy; kJ/mol)
CSC(N)(O)N(N)[SiH3] → CS.NC(=O)N(N)[SiH3]: -51
C=C1C[C@@H]1[C@@](N)(NO)SC → C=C1CC1/C(N)=N\O.CS: 25
CSCC1(SC)CCN1 → CS.CS/C=C1/CCN1: 82
CSC(Cl)C(C=O)=C(C)C → C=C(C)/C(C=O)=C\Cl.CS: 101
CSC(Cl)C(C=O)=C(C)C → C=C(C)/C(C=O)=C/Cl.CS: 105